C=CCCl with 4 partners: lowest computed barriers found (gas phase, no zero-point energy; relative to separate molecules; from a machine-learned potential, ±1.8 kJ/mol)

| partner | products | barrier (kJ/mol) | reaction energy (kJ/mol) |
|---|---|---|---|
| methylborane | CBCCCCl | -21 | -148 |
| hydroxyborane | OBCCCCl | 52 | -148 |
| 1,3-butadiene | ClCC1CC=CCC1 | 91 | -190 |
| silane | [SiH3]CCCCl | 209 | -133 |